Computed activation energies (electronic energies, gas phase)

From C=CCC([O-])SC
1. CSC1C[CH-]CO1; Ea = 1.51 ± 0.02 eV  (ring closure (ring of 5))
2. C=CCC([S-])OC; Ea = 2.55 ± 0.02 eV  ([1,3] shift of a group)
3. C=CC[C-](O)SC; Ea = 2.77 ± 0.02 eV  ([1,2] hydrogen shift)


From C=C(CN)CC([O-])C(=O)OC
1. C=C([CH-]N)CC(O)C(=O)OC; Ea = 0.84 ± 0.03 eV  ([1,5] hydrogen shift)
2. COC(=O)C1C[C-](CN)CO1; Ea = 1.42 ± 0.03 eV  (ring closure (ring of 5))
3. C=C([CH-]C(O)C(=O)OC)CN; Ea = 1.59 ± 0.03 eV  ([1,3] hydrogen shift)
4. C=C([O-])CN.C=CC(=O)OC; Ea = 2.20 ± 0.03 eV
5. C=C(CN)C/C(O)=C(\[O-])OC; Ea = 2.37 ± 0.03 eV  ([1,2] hydrogen shift)


From C=CCC([O-])C(=O)OC
1. COC(=O)C1C[CH-]CO1; Ea = 1.07 ± 0.02 eV  (ring closure (ring of 5))
2. C=[C-]CC(O)C(=O)OC; Ea = 1.11 ± 0.02 eV  ([1,4] hydrogen shift)
3. C=C[CH-]C(O)C(=O)OC; Ea = 1.45 ± 0.02 eV  ([1,3] hydrogen shift)
4. C=CC/C(O)=C(\[O-])OC; Ea = 2.08 ± 0.02 eV  ([1,2] hydrogen shift)


From C=C(C#N)CC([O-])C(=O)O
1. N#C[C-]1COC(C(=O)O)C1; Ea = 0.37 ± 0.03 eV  (ring closure (ring of 5))
2. [CH-]=C(C#N)CC(O)C(=O)O; Ea = 0.65 ± 0.03 eV  ([1,5] hydrogen shift)
3. C=C(C#N)[CH-]C(O)C(=O)O; Ea = 1.39 ± 0.03 eV  ([1,3] hydrogen shift)
4. C=C(C#N)C/C(O)=C(\[O-])O; Ea = 2.06 ± 0.03 eV  ([1,2] hydrogen shift)
5. C=C(C#N)C/C(O)=C(/[O-])O; Ea = 2.26 ± 0.03 eV  ([1,2] hydrogen shift)


From C=C(N)CC([O-])C(=O)OC
1. C=C([NH-])CC(O)C(=O)OC; Ea = 0.19 ± 0.03 eV  ([1,5] hydrogen shift)
2. C=C(N)[CH-]C(O)C(=O)OC; Ea = 1.80 ± 0.03 eV  ([1,3] hydrogen shift)
3. C=C(N)CC(OC)C(=O)[O-]; Ea = 2.01 ± 0.03 eV  ([1,4] shift of a group)
4. C=C(N)C/C(O)=C(\[O-])OC; Ea = 2.16 ± 0.03 eV  ([1,2] hydrogen shift)


From C=CC(=C)CC([O-])C#N
1. C=CC(=C)CC=O.[C-]#N; Ea = 0.29 ± 0.03 eV  (dissociation)
2. [CH2-]/C=C1\COC(C#N)C1; Ea = 0.82 ± 0.03 eV  (ring closure (ring of 5))


From C=C(CC[O-])c1ccc(Cl)cc1
1. C=C(CCO)c1[c-]cc(Cl)cc1; Ea = 0.32 ± 0.04 eV  (hydrogen shift)
2. C=C1CCOC2C=C(Cl)[CH-]C=C12; Ea = 0.53 ± 0.04 eV  (ring closure (ring of 6))
3. Clc1ccc([C-]2CCOC2)cc1; Ea = 0.66 ± 0.04 eV  (ring closure (ring of 5))
4. [CH-]=C(CCO)c1ccc(Cl)cc1; Ea = 0.79 ± 0.04 eV  ([1,5] hydrogen shift)
5. [CH2-]/C(=C/CO)c1ccc(Cl)cc1; Ea = 1.37 ± 0.04 eV  ([1,3] hydrogen shift)
6. C=C.C=C([O-])c1ccc(Cl)cc1; Ea = 1.84 ± 0.04 eV  (loss of ethylene)


From C=C(CC[O-])OC
1. CO[C-]1CCOC1; Ea = 1.33 ± 0.01 eV  (ring closure (ring of 5))
2. C=C([CH-]CO)OC; Ea = 1.41 ± 0.01 eV  ([1,3] hydrogen shift)
3. C=C.C=C([O-])OC; Ea = 1.86 ± 0.01 eV  (loss of ethylene)
4. C=C([O-])CCOC; Ea = 2.03 ± 0.01 eV  ([1,5] shift of a group)
5. C=C=C.C=O.C[O-]; Ea = 2.03 ± 0.01 eV
6. C1CO1.C=[C-]OC; Ea = 2.79 ± 0.01 eV


From C=CCC([O-])P(C)C
1. C=[C-]CC(O)P(C)C; Ea = 1.21 ± 0.02 eV  ([1,4] hydrogen shift)
2. CP(C)C1C[CH-]CO1; Ea = 1.23 ± 0.02 eV  (ring closure (ring of 5))
3. C=C[CH-]C(O)P(C)C; Ea = 1.52 ± 0.03 eV  ([1,3] hydrogen shift)
4. C=CC[C-](O)P(C)C; Ea = 2.48 ± 0.03 eV  ([1,2] hydrogen shift)
5. C=C=C.CP(C)[CH-]O; Ea = 2.92 ± 0.03 eV


From C=C(CC[O-])c1ccccc1
1. c1ccc([C-]2CCOC2)cc1; Ea = 0.58 ± 0.02 eV  (ring closure (ring of 5))
2. [CH-]=C(CCO)c1ccccc1; Ea = 0.70 ± 0.02 eV  ([1,5] hydrogen shift)
3. [CH2-]/C(=C/CO)c1ccccc1; Ea = 1.27 ± 0.02 eV  ([1,3] hydrogen shift)
4. [CH2-]/C(=C\CO)c1ccccc1; Ea = 1.41 ± 0.02 eV  ([1,3] hydrogen shift)
5. C=C.C=C([O-])c1ccccc1; Ea = 1.75 ± 0.02 eV  (loss of ethylene)
6. C=C(C[CH-]O)c1ccccc1; Ea = 2.50 ± 0.02 eV  ([1,2] hydrogen shift)


From C=C(CC([O-])C(C)=O)c1ccc(C)cc1
1. C=C([CH-]C(O)C(C)=O)c1ccc(C)cc1; Ea = 1.72 ± 0.03 eV  ([1,3] hydrogen shift)
2. C=C(C/C(O)=C(\C)[O-])c1ccc(C)cc1; Ea = 2.24 ± 0.03 eV  ([1,2] hydrogen shift)


From C#CC(=C)CC([O-])c1cccs1
1. [CH-]=C1OC(c2cccs2)CC1=C; Ea = 0.57 ± 0.04 eV  (ring closure (ring of 5))
2. C=C1[C-]=COC(c2cccs2)C1; Ea = 0.61 ± 0.04 eV  (ring closure (ring of 6))
3. [CH-]=C=C1COC(c2cccs2)C1; Ea = 0.73 ± 0.04 eV  (ring closure (ring of 5))
4. C#CC(=[CH-])CC(O)c1cccs1; Ea = 0.82 ± 0.04 eV  ([1,5] hydrogen shift)
5. C#CC(=C)CC(O)c1[c-]ccs1; Ea = 1.09 ± 0.04 eV  ([1,4] hydrogen shift)
6. C#C/C([CH2-])=C\C(O)c1cccs1; Ea = 1.53 ± 0.04 eV  ([1,3] hydrogen shift)
7. C#CC(=C)C[C-](O)c1cccs1; Ea = 2.30 ± 0.04 eV  ([1,2] hydrogen shift)